Computed reactions and their energies (gas phase, no zero-point energy; products apart; machine-learned potential, ±0.6 kcal/mol)

reaction, reaction energy (kcal/mol)
CS[C@]1(C)P[SiH2]C[C@H]1O>>CC1=P[SiH2]CC1O.CS  21.2
CS[C@]1(C)P[SiH2]C[C@H]1O>>CSC1(C)C=C[SiH2]P1.O  11.1
CS[C@]1(C)P[SiH2]C[C@H]1O>>C[SiH2]PC(C)(C=O)SC  5.2